Computed reactions, easiest found (gas phase, no zero-point energy; relative to separate molecules; machine-learned potential, ±3 kJ/mol)

Reactant: C=C=NCC.O/N=C1\C2CN12
Product: CCN1[C]CN2CC1/C2=N\O
Reaction energy: -126 kJ/mol
Barrier: 84 kJ/mol

Reactant: C=C=NCC.O/N=C1\C2CN12
Product: CC/N=C(/C)O/N=C1\C2CN12
Reaction energy: -126 kJ/mol
Barrier: 125 kJ/mol

Reactant: C=C=NCC.O/N=C1\C2CN12
Product: C#CN(CC)[C@@]1(NO)[C@H]2CN21
Reaction energy: -21 kJ/mol
Barrier: 162 kJ/mol

Reactant: C=C=NCC.O/N=C1\C2CN12
Product: C=C(NCC)O/N=C1\C2CN12
Reaction energy: -100 kJ/mol
Barrier: 176 kJ/mol